Loss of methanethiol, calculated (electronic energies, gas phase; products apart; closed-shell steps only; ±0.03 eV)

reaction energy in eV
CCNC(CC)CS → C/C=C/NCC.CS: 0.86
CCC(N)(CS)COC → CCC(=N)COC.CS: 0.78
CS[C@@H](C)O[C@@H]1ON1C → C=COC1ON1C.CS: 1.11
C[C@@H](O)C(C)(CS)[C@@H](C)O → C=C([C@@H](C)O)[C@@H](C)O.CS: 1.00
CC[C@@H]1C[C@H]1PC(=O)SC → CC[C@@H]1C[C@H]1P=C=O.CS: 0.99